Retro-[4+2] cycloaddition, calculated (electronic energies, gas phase; products apart; closed-shell steps only; machine-learned potential, ±0.03 eV)

(barrier, reaction energy; eV)
- CC1=C=C(Cl)CCO1 → C=C.CC(=O)C#CCl: 1.92, 0.62
- CC1(C)OC=C=CC1C=O → C#CC=O.CC(C)=CC=O: 1.48, 0.11
- CC1=C(C)C(C)(F)CCO1 → C=C.CC(=O)/C(C)=C(/C)F: 2.70, 1.30
- CCN1BCC=C(Cl)C1 → B=NCC.C=CC(=C)Cl: 2.87, 2.02
- OCC1COC(CF)=NC1=S → C=CCO.O=C(CF)N=C=S: 2.20, 0.81
- NC1=CP(Br)[C@@H](F)O[C@H]1Br → NC(/C=P/Br)=C/Br.O=CF: 1.95, 0.69